Computed reactions, easiest found (electronic energies, gas phase; products apart; closed-shell steps only; from a machine-learned potential)

**CC[C@@H](C)[C@@]1(F)CN=C1C**

| product | barrier (kcal/mol) | reaction energy (kcal/mol) | kind |
|---|---|---|---|
| C=N/C(C)=C(/F)C(C)CC | 36 ± 1 | +1 ± 1 | ring opening |
| CC/C(C)=C1/CN=C1C.F | 61 ± 1 | +11 ± 1 | loss of hydrogen fluoride |
| C=CCC.CC1=C(F)CN1 | 62 ± 1 | +40 ± 1 |  |
| C=C1NC[C@]1(F)[C@H](C)CC | 77 ± 1 | +5 ± 1 | [1,3] hydrogen shift |
| CCC(C)C1=CN=C1C.F | 79 ± 1 | +45 ± 1 | loss of hydrogen fluoride |

**C1=C2CCC(C1)C2**

| product | barrier (kcal/mol) | reaction energy (kcal/mol) | kind |
|---|---|---|---|
| C=C[C@@]12CC[C@@H]1C2 | 40 ± 2 | -13 ± 1 | [1,3] shift of a group |
| C1C[C@@]23C[C@@H]1[C@@H]2C3 | 59 ± 2 | +14 ± 1 |  |
| C=C1CC=CCC1 | 92 ± 2 | -46 ± 1 |  |

**O=N[C@@]12NN[C@@H]1P2**

| product | barrier (kcal/mol) | reaction energy (kcal/mol) | kind |
|---|---|---|---|
| O=NC1=[PH]=CNN1 | 12 ± 1 | -12 ± 2 | ring opening |
| C1=[PH]2ON=C2NN1 | 22 ± 1 | -14 ± 1 | [2,5] sigmatropic shift |
| O/N=c1/[nH][nH]cp1 | 29 ± 1 | -57 ± 1 |  |
| NNC1(N=O)C=P1 | 39 ± 1 | -9 ± 1 |  |
| N=CPC(=N)N=O | 40 ± 2 | -38 ± 1 |  |

**COc1ccno1**

| product | barrier (kcal/mol) | reaction energy (kcal/mol) | kind |
|---|---|---|---|
| COC(=O)C=C=N | 48 ± 2 | -21 ± 1 |  |
| CO/N=C\C=C=O | 71 ± 1 | +17 ± 1 |  |
| CC1C=NOC1=O | 73 ± 1 | -16 ± 1 | [1,3] shift of a group |

**CC(=O)Cc1cc(CF)on1**

| product | barrier (kcal/mol) | reaction energy (kcal/mol) | kind |
|---|---|---|---|
| C/C(O)=C\c1cc(CF)on1 | 63 ± 1 | +8 ± 1 | [1,3] hydrogen shift |
| CC(=O)C1N/C1=C\C(=O)CF | 64 ± 1 | +15 ± 1 |  |
| C=C1C=C(CF)ON1.C=C=O | 66 ± 1 | +57 ± 1 | loss of ketene |
| C/C(O)=C/c1cc(CF)on1 | 67 ± 1 | +7 ± 1 | [1,3] hydrogen shift |
| C=C=O.Cc1cc(CF)on1 | 90 ± 1 | +27 ± 1 | loss of ketene |
| CC(=O)CC1=C/C(=C\F)ON1 | 98 ± 1 | +29 ± 1 | [1,5] hydrogen shift |
| CC(=O)C1N=C1CC(=O)CF | 103 ± 1 | +14 ± 1 |  |

**C[C@@H]1C[C@@H]1S/N=C\C(O)O**

| product | barrier (kcal/mol) | reaction energy (kcal/mol) | kind |
|---|---|---|---|
| C[C@@H]1C[C@@H]1S/N=C\C=O.O | 48 ± 1 | +10 ± 1 | loss of water |
| CC(C=S)C/N=C/C(O)O | 61 ± 2 | -14 ± 1 |  |
| CC1CC1=S.N=CC(O)O | 66 ± 1 | +23 ± 1 |  |
| CC/C=C\S/N=C\C(O)O | 68 ± 1 | -5 ± 1 |  |
| C=NS[C@H]1C[C@H]1C.O=CO | 79 ± 1 | +2 ± 1 | loss of formic acid |
| C[C@@H]1C[C@@H]1SN=C=CO.O | 83 ± 1 | +31 ± 1 | loss of water |